Lowest calculated barriers found (gas phase, no zero-point energy; ±0.8 kcal/mol)

[O-]/C(=C\c1ccccc1)CCl
  O/C(=C/Cl)[CH-]c1ccccc1   Ea = 48.3 kcal/mol; energy change +29.9 kcal/mol
  ClCC1=CC2=C[CH-]C=CC2O1   Ea = 48.6 kcal/mol; energy change +47.8 kcal/mol
  [CH-]=C(CCl)Oc1ccccc1   Ea = 81.4 kcal/mol; energy change +62.3 kcal/mol
  O/C(=C\c1c[c-]ccc1)CCl   Ea = 94.0 kcal/mol; energy change +56.2 kcal/mol